Computed reactions and their energies (electronic energies, gas phase; products apart; ±0.7 kcal/mol)

Reactions of C[C@H](CC[Si@@H](C)O)[C@H](O)F

| product | reaction energy (kcal/mol) | kind |
|---|---|---|
| C[C@@H](C=O)CC[Si@@H](C)O.F | 11.7 | loss of hydrogen fluoride |
| CCCC[SiH](C)O.O=CF | 9.6 |  |